Computed reactant, transition state and product (gas phase, no zero-point energy; ±0.5 kcal/mol)

CO/C(C=O)=C(/CO)C1CO1 → CO/C(=C/O)[C@]1([C@H]2CO2)CO1

Start (Å)
C 0.4 -0.3 2.5
O 1.1 -0.4 1.2
C 0.6 0.5 0.3
C 1.0 1.9 0.5
O 0.5 2.8 0.0
C -0.2 0.0 -0.8
C -0.5 1.0 -1.9
O -1.7 1.8 -1.5
C -0.7 -1.3 -0.9
C 0.1 -2.5 -0.6
O -1.0 -2.1 0.3
H 0.9 -1.0 3.2
H 0.4 0.7 2.9
H -0.7 -0.7 2.4
H 1.8 1.9 1.2
H -0.8 0.4 -2.7
H 0.3 1.6 -2.1
H -1.3 2.4 -0.9
H -1.4 -1.4 -1.7
H -0.1 -3.5 -1.1
H 1.1 -2.4 -0.1

Saddle point (Å), 37 kcal/mol above the start
C 0.5 -0.4 2.4
O 1.1 -0.4 1.2
C 0.6 0.5 0.3
C 0.8 1.9 0.5
O 0.1 2.8 -0.0
C -0.1 0.1 -0.8
C -0.3 0.9 -2.0
O -1.4 1.5 -1.4
C -0.8 -1.2 -0.9
C -0.1 -2.5 -0.5
O -1.1 -1.9 0.3
H 1.0 -1.2 3.0
H 0.6 0.5 2.9
H -0.6 -0.7 2.3
H 1.5 2.2 1.4
H -0.6 0.4 -2.9
H 0.5 1.6 -2.2
H -0.6 2.4 -0.6
H -1.6 -1.3 -1.7
H -0.4 -3.4 -1.0
H 0.9 -2.4 -0.1

Product (Å), +19 kcal/mol from the start
C 1.1 -0.6 2.1
O 1.3 -0.2 0.8
C 0.4 0.7 0.3
C 0.3 1.9 0.8
O -0.5 2.9 0.4
C -0.3 0.2 -0.9
C 0.1 0.6 -2.3
O -1.1 1.2 -1.6
C -1.1 -1.1 -0.8
C -0.6 -2.3 -0.2
O -1.5 -1.5 0.5
H 1.8 -1.4 2.3
H 1.4 0.3 2.8
H 0.1 -0.9 2.3
H 0.9 2.2 1.6
H -0.2 0.0 -3.1
H 0.9 1.3 -2.4
H -0.9 2.6 -0.4
H -1.9 -1.2 -1.6
H -1.0 -3.3 -0.6
H 0.4 -2.3 0.2

Changing bonds at start, saddle and product (Å; atoms numbered as listed): O8–H18 0.96, 1.38, 1.85; O5–H18 2.10, 1.08, 0.97; C6–O8 2.43, 1.98, 1.45